Isomers by computed energy, kcal/mol (electronic energies, gas phase; best shapes found; machine-learned potential)

C=NOC(CC)OC < C=[N+]([O-])C(CC)OC < [CH]NOC(CC)OC
0.0, 6.0 ± 0.6, 41.0 ± 0.6

CC[Si@@]1(C(C)=N)C(=O)N[C@@H]1C < C=C(N)[Si@]1(CC)C(=O)N[C@@H]1C < C=C(N)[Si@]1(CC)C(O)=N[C@@H]1C
0.0, 0.2 ± 0.8, 11.0 ± 0.8

CC1=CC(O)C(=O)CO1 < CC#CC(O)C(=O)CO < C/C=C1/OC1C(=O)CO < CC#CC(O)/C(O)=C\O < CC1=C=C(O)C(CO)O1 < C=C=C1[C@H](O)[C@]1(O)CO
0.0, 26.4 ± 0.4, 33.2 ± 0.4, 38.3 ± 0.4, 44.0 ± 0.4, 60.5 ± 0.4

N=CC(=S)C[B-](=S)C#[O+] < O=C1SC23C=[NH+]S[B-]12C3 < OC1=[S+]C23C=NS[B-]12C3
0.0, 21.8 ± 0.7, 31.6 ± 0.7

CCNC(N)=C=C=S < CCSC#CC(=N)N < C/C=[S+]\[C-]=C=C(N)N < CCSC1=C=C([NH-])[NH2+]1
0.0, 6.7 ± 0.6, 54.1 ± 0.6, 62.0 ± 0.6

CC(=C=N)C(C)(O)C(F)=S < CC(O)(C(F)=S)C1=C(N)C1 < C=C([C]N)C(C)(O)C(F)=S < C[C@](O)(C1=CC1=[NH2+])[C@H](F)[S-] < C[C@]1(O)[C@@](F)(S)[C@]12CC2=N
0.0, 24.1 ± 0.7, 26.3 ± 0.7, 31.5 ± 0.7, 34.1 ± 0.7